Calculated relative energies of isomers, kcal/mol (gas phase, no zero-point energy; best shapes found)

NC(=O)CC1CO1  0.0
CO[C]CC(N)=O  43.4 ± 0.5
CO[C]/C=C(\N)O  43.7 ± 0.5
CO[C]CC(=N)O  56.7 ± 0.5

CC1=C(N)CCP(N)O1  0.0
CC(=O)C(N)C/C=P\N  23.1 ± 0.6
C=C=C(N)CCP(N)O  27.5 ± 0.6
C/C(O)=C(\N)CCP=N  36.5 ± 0.6

CO[C@@H](C)C1=CO[C@H](C)S1  0.0
C=C(SCC=O)C(C)OC  5.0 ± 0.7
C=CO/C=C(/S)C(C)OC  19.9 ± 0.7
C=COCC(=S)C(C)OC  21.8 ± 0.7
C/C=C(/[S-])C/[O+]=C\COC  69.1 ± 2.1

C=C1N2OC(C)(F)N1CS2  0.0
FC12CC[C]N1CSNO2  19.9 ± 0.7
C#CN1CSNOC1(C)F  25.1 ± 0.7
C=C=NCSNOC(=C)F  33.1 ± 0.8
C#CN(CSNO)C(=C)F  45.1 ± 0.7

CC1NSN=C1C(N)N  0.0
C[C@@H]1N=S=N[C@H]1C(N)N  11.8 ± 0.6
C=C/C(=N\SN)C(N)N  14.7 ± 0.6
C[C@@H]1NSN[C@@]12N[C@@H]2N  22.5 ± 0.6
CC(=N)C(N=S)C(N)N  26.7 ± 2.1
CC1=C(C(N)N)N=[SH]N1  37.4 ± 0.6

CC/C=C(/CC)C(C)=O  0.0
CCC1=CCCOC1C  2.1 ± 0.4
CCC(=CCC=O)CC  6.3 ± 0.4
C=C/C=C(/CC)C(C)O  12.8 ± 0.4

COC(O[SiH2]O)C(C)(N)N  0.0
CN[C@@](N)(CO)[C@H](O)O[SiH3]  45.9 ± 0.7
COC(O[SiH3])C(N)(N)CO  45.9 ± 0.7
CO[C-](O[SiH3])C(N)([NH3+])CO  104.2 ± 0.7

C=C1NCCCN1CBr  0.0
C=CCN(CBr)C(C)=N  4.3 ± 0.6
C=CCN/C(C)=N/CBr  6.4 ± 0.6
C=NC(=C)N(CC)CBr  17.9 ± 0.6
C=C=NCCCNCBr  21.2 ± 0.6
CC1=[N+](CBr)[CH-]CCN1  37.8 ± 0.7

C1O[C@H]1C[C@@H]1CO1  0.0
C1O[C@@H]1C[C@@H]1CO1  0.2 ± 0.3
CO[C]CC(C)=O  16.5 ± 0.3
CO[C]CCC=O  22.6 ± 0.3
CO[C]/C=C/CO  28.1 ± 0.3
CO[C]CC1CO1  45.8 ± 0.3

C=C(B=N)C(=O)NC  0.0
CN=C=C1CB1NO  86.6 ± 0.6
CNC1=C2CB2NO1  104.4 ± 0.6